Isomers, calculated energies in eV (gas phase, no zero-point energy; best shapes found)

CC(C)=C/C=C\Cl < CC(C)=C/C=C/Cl < C=C(C)/C=C/CCl < C=C/C=C(/C)CCl < C=CC(Cl)C(=C)C < CC1=CC(CCl)C1
0.00, 0.02 ± 0.02, 0.06 ± 0.02, 0.10 ± 0.02, 0.27 ± 0.02, 0.45 ± 0.02

C=C=C=CC=C=O < CC#CC=C=C=O < O=C=C=CC1=CC1
0.00, 0.23 ± 0.01, 1.12 ± 0.01

C=CC(CF)OC(C)=O < CC(=O)OC/C=C/CF < CC(=O)OC/C=C\CF < CC(=O)O[C@@H]1C[C@@H]1CF < C=C1OCCC(CF)O1 < C=CC(CF)OC(=C)O
0.00, 0.01 ± 0.03, 0.07 ± 0.03, 0.31 ± 0.03, 0.75 ± 0.03, 1.19 ± 0.03

C=C(C)/C=C/COC(C)=O < C=C/C=C(\C)COC(C)=O < C=CC(OC(C)=O)C(=C)C < C=C[C@@]1(OC(C)=O)C[C@H]1C < CC(=O)O[C@@H]1[C@@H]2CC[C@]12C < C=C1OCCC(C(=C)C)O1
0.00, 0.03 ± 0.02, 0.19 ± 0.02, 0.50 ± 0.02, 0.63 ± 0.02, 0.94 ± 0.02

C=CC(Br)OC(=O)CCCO < O=C(CCCO)OC/C=C/Br < OCCCC1(O)CC=C(Br)O1 < C[C@@H]1O/C(=C/CCO)O[C@@H]1Br
0.00, 0.06 ± 0.03, 0.22 ± 0.03, 0.47 ± 0.03

N#CCC(=O)CCC=O < N#CCC1(O)CC=CO1 < N=C1CC=COC(=O)C1 < C=CCOC(=O)CC#N < CC1CO/C(=C/C#N)O1 < N#CC=C1OCCCO1 < C=CCO/C(O)=C\C#N < C=CCOC(=O)C=C=N < CC1COC(=O)C=C=N1
0.00, 0.20 ± 0.03, 0.21 ± 0.03, 0.24 ± 0.03, 0.37 ± 0.03, 0.66 ± 0.03, 1.03 ± 0.03, 1.08 ± 0.03, 1.67 ± 0.03